Lowest calculated barriers found (electronic energies, gas phase; products apart)

reaction, reaction energy, barrier (kcal/mol)
C[C@H](P)S[C@]1(C)NC=NO1>>CC(P)S.Cc1ncno1  -7.0 ± 0.7  28.4 ± 0.7
C[C@H](P)S[C@]1(C)NC=NO1>>C[C@@H]1P[C@@H]2NO[C@@](C)(N2)S1  -0.7 ± 0.7  49.3 ± 0.7
C[C@H](P)S[C@]1(C)NC=NO1>>C/C(=[NH+]\C=N/[O-])SC(C)P  34.4 ± 0.8  49.3 ± 0.7
C[C@H](P)S[C@]1(C)NC=NO1>>CC(=O)N/C=N\SC(C)P  -30.2 ± 0.7  53.7 ± 2.1
C[C@H](P)S[C@]1(C)NC=NO1>>C[C@H](P)S[C@]1(C)N[C]NO1  28.2 ± 0.7  65.2 ± 0.7